Lowest calculated barriers found (electronic energies, gas phase; products apart)

Start: CCC(C)(Cl)C#CC(C)C

| product | barrier (kcal/mol) | reaction energy (kcal/mol) | kind |
|---|---|---|---|
| C=C(C#CC(C)C)CC.Cl | 49 ± 1 | 17 ± 1 | loss of hydrogen chloride |
| CCC1(C)C(Cl)=C1C(C)C | 59 ± 2 | 19 ± 1 |  |
| C=C.CC(Cl)=C=CC(C)C | 61 ± 1 | 29 ± 1 | loss of ethylene |
| CCC(C#CC(C)C)CCl | 68 ± 1 | 1 ± 1 |  |

Start: C=C(CO)CN=C=COO

| product | barrier (kcal/mol) | reaction energy (kcal/mol) | kind |
|---|---|---|---|
| C=C(CO)CC(C#N)OO | 19 ± 1 | -36 ± 1 | [3,3] sigmatropic shift |

Start: C=CC/C([O-])=C\C(C)=O

| product | barrier (kcal/mol) | reaction energy (kcal/mol) | kind |
|---|---|---|---|
| CC(=O)C1C[CH-]CC1=O | 47 ± 1 | 38 ± 1 | ring closure (ring of 5) |

Start: CO[C@@]1(OC=O)CN[C@]1(C)Cl

| product | barrier (kcal/mol) | reaction energy (kcal/mol) | kind |
|---|---|---|---|
| COC1(OC=O)CN=C1C.Cl | 25 ± 1 | 16 ± 1 | loss of hydrogen chloride |
| CO[C@]12CN([C@H](O)O1)[C@]2(C)Cl | 75 ± 1 | 21 ± 1 |  |
| C=C(Cl)C(CN)(OC)OC=O | 76 ± 1 | 2 ± 1 |  |
| C[C@]1(Cl)NC[C@]12OC[C@@H](O)O2 | 87 ± 1 | 0 ± 1 |  |

Start: C=CC(=O)C(N)CN

| product | barrier (kcal/mol) | reaction energy (kcal/mol) | kind |
|---|---|---|---|
| C=C/C(O)=C/N.C=N | 37 ± 1 | 29 ± 1 |  |
| CC=C=O.N=CCN | 64 ± 1 | 25 ± 1 |  |
| C=C=C(O)C(N)CN | 76 ± 1 | 28 ± 1 | [1,3] hydrogen shift |
| C[C@@H]1N[C@H](CN)C1=O | 94 ± 1 | 7 ± 1 |  |

Start: C=C(C)[C@@]1(CCl)CC[C@H]1C

| product | barrier (kcal/mol) | reaction energy (kcal/mol) | kind |
|---|---|---|---|
| C=CCCC(CCl)=C(C)C | 45 ± 1 | -1 ± 1 |  |
| C=C(C)/C(=C/Cl)C(C)CC | 71 ± 2 | -2 ± 1 |  |